Isomers, calculated energies in kcal/mol (gas phase, electronic energies; best shapes found; machine-learned potential)

isomer,energy
C[C@H]1C=NC[C@H]([SiH3])C1,0
C=N/C=C(/C)CC[SiH3],16 ± 1
C=NCC(C)/C=C/[SiH3],21 ± 1
C[C@H]1[C]NC[C@H]([SiH3])C1,36 ± 1
C=NCC(C)CC=[SiH2],41 ± 1

isomer,energy
CC(C)/C(O)=[NH+]/[S-],0
CC(C)/C(O)=N\S,3 ± 2
CC(C)/[N+]([S-])=C/O,5 ± 2
CC(C)C(O)N=S,28 ± 2
CC1(C)C(O)[NH+]1[S-],34 ± 2
CC(C)C1ON1S,57 ± 2

isomer,energy
CC1=C(C)C(=O)CC=C1,0
C=C1C(=O)CCC=C1C,4 ± 1
C=C/C(C)=C1/CCC1=O,27 ± 1

isomer,energy
C=CC(C)N/C=C/C(C)=O,0
C=CC(C)N/C=C/CC=O,13 ± 1
C/C=C/C[C@@H](C=N)[C@H]1CO1,27 ± 1
C=C[C@H](C)/N=C/C[C@H]1CO1,31 ± 1
C=C[C@H](C)N/C=C/[C@H]1CO1,35 ± 1
C=C[C-](C)/[NH+]=C\CC1CO1,57 ± 1

isomer,energy
N#CCC1C=NCCC1,0
C=CCC(C=N)CC#N,16 ± 1
C=CC/N=C/CCC#N,21 ± 1
N#CCC(C=N)C1CC1,22 ± 1
C=CCN/C=C/CC#N,23 ± 1
C=CCN/C=C/C1C=N1,67 ± 1

isomer,energy
NCC#CC1CC(F)(F)CO1,0
FC1(F)COC(/C=C2\CN2)C1,5 ± 1
NCC#C/C=C/C(F)(F)CO,5 ± 1
NC=C=C=CCC(F)(F)CO,7 ± 1